Lowest calculated barriers found (gas phase, electronic energies; products apart; from a machine-learned potential, ±0.6 kcal/mol)

Reactions of C=C=N/C(C)=C\N=C

| product | reaction energy (kcal/mol) | barrier (kcal/mol) |
|---|---|---|
| C=C1CN=CC(C)=N1 | -32.1 | 15.8 |
| C[C-]1C=NCCC#[N+]1 | 15.2 | 26.9 |
| C=NC1C(=C)N=C1C | -2.0 | 44.9 |
| C=C=CN=C.CC#N | 8.6 | 56.3 |